Easiest reactions found, calculated (gas phase, electronic energies; products apart; closed-shell steps only)

C/C=C1/[C@H](C)CN[Si@@H]1C

| product | barrier (kJ/mol) | reaction energy (kJ/mol) | kind |
|---|---|---|---|
| C/C=C1/[C-](C)C[NH2+][SiH]1C | 302 ± 3 | 248 ± 3 | hydrogen shift |
| C.C=CC1=[SiH]NCC1C | 341 ± 3 | 228 ± 3 | loss of methane |
| C=N[SiH](C)/C(=C/C)CC | 350 ± 3 | 74 ± 3 |  |
| C.C/C=C1\[SiH]=NCC1C | 375 ± 3 | 229 ± 3 | loss of methane |

BrC1CCO[SiH2]1

| product | barrier (kJ/mol) | reaction energy (kJ/mol) | kind |
|---|---|---|---|
| Br[SiH]1CCCO1 | 231 ± 2 | -163 ± 2 |  |
| Br.C1=C[SiH2]OC1 | 234 ± 2 | 71 ± 2 | loss of hydrogen bromide |
| BrC1CO[SiH2]C1 | 268 ± 2 | -8 ± 2 |  |
| Br.C1=[SiH]OCC1 | 283 ± 10 | 198 ± 2 | loss of hydrogen bromide |
| C=CC(Br)[SiH2]O | 335 ± 2 | 13 ± 2 |  |
| O=CCC([SiH3])Br | 348 ± 2 | 149 ± 2 |  |

CC#C[C@H]1[C@H](F)[C@@H]1Br

| product | barrier (kJ/mol) | reaction energy (kJ/mol) | kind |
|---|---|---|---|
| CC#CC(F)/C=C\Br | 235 ± 9 | -33 ± 2 |  |
| C=C=C=CC(F)CBr | 301 ± 2 | -8 ± 2 |  |
| C=C=C=CC(Br)CF | 311 ± 2 | -5 ± 2 |  |
| Br.CC#CC1=CC1F | 316 ± 2 | 126 ± 2 | loss of hydrogen bromide |
| CC#CC1=CC1Br.F | 321 ± 2 | 102 ± 2 | loss of hydrogen fluoride |
| CC=C=C/C(F)=C/Br | 336 ± 2 | -51 ± 2 |  |

CN(N)C(=O)[SiH3]

| product | barrier (kJ/mol) | reaction energy (kJ/mol) | kind |
|---|---|---|---|
| CN(N)C(O)=[SiH2] | 233 ± 2 | 144 ± 2 | [1,3] hydrogen shift |
| CNN.O=C=[SiH2] | 279 ± 2 | 186 ± 2 |  |
| C=NC(=O)[SiH3].N | 295 ± 2 | 25 ± 2 | loss of ammonia |
| CN=N.[C-]#[O+].[SiH4] | 304 ± 2 | 154 ± 2 |  |

OC(=S)C(O)Br

| product | barrier (kJ/mol) | reaction energy (kJ/mol) | kind |
|---|---|---|---|
| O=C(S)C(O)Br | 134 ± 2 | -6 ± 2 | [1,3] hydrogen shift |
| Br.O=CC(O)=S | 165 ± 2 | 57 ± 2 | loss of hydrogen bromide |
| O/C=C(\O)SBr | 200 ± 9 | 43 ± 2 | [1,3] shift of a group |
| O/C(S)=C(\O)Br | 281 ± 2 | 80 ± 2 | [1,3] hydrogen shift |

C=C[C@]1(CCl)C(=C=S)[Si@H]1C

| product | barrier (kJ/mol) | reaction energy (kJ/mol) | kind |
|---|---|---|---|
| C[SiH]1C#CSCC=C1CCl | 73 ± 3 | -42 ± 3 | [3,3] sigmatropic shift |
| C=C/C(=C\Cl)[SiH](C)C#CS | 123 ± 3 | -43 ± 3 |  |
| C=C=C(CCl)[SiH](C)C#CS | 154 ± 3 | 7 ± 3 |  |
| C/C=C(/CCl)[Si](C)=C=C=S | 172 ± 9 | -47 ± 3 |  |
| C=C/C(=C\Cl)[SiH](C)C=C=S | 182 ± 9 | -94 ± 3 |  |